Loss of hydrogen fluoride, calculated (electronic energies, gas phase; closed-shell steps only; ±0.6 kcal/mol)

(barrier; kcal/mol)
C[O+](CC(=O)O)[B-](F)(F)F>>C[O+]1CC(=O)O[B-]1(F)F.F  57
CC1=C[C@H](C)CC[C@]1(N)F>>CC1=CC(C)CCC1=N.F  37
CC1=C[C@H](F)[C@@H]1PF>>CC1=CC(F)C1=P.F  65
C[C@H]1C(=N)CC[C@]1(O)F>>CC1=C(O)CCC1=N.F  50
F[C@H]1N[C@@]1(F)CBr>>F.FC1(CBr)C=N1  62
C=C([C@H](F)[SiH3])[C@]1(C)CN1>>C=C(C=[SiH2])C1(C)CN1.F  72
O=CC1=C(Br)C(F)CC1>>F.O=CC1=C(Br)C=CC1  58
CNC(C)(F)CS>>CN/C(C)=C\S.F  36
CCC(F)=C=C=CF>>CCC#CC#CF.F  81
C=CC(F)(Cl)CBr>>C=C/C(Cl)=C\Br.F  67